Isomers by computed energy, kcal/mol (gas phase, electronic energies; best shapes found)

isomer,energy
CC(=N)C(C)(F)F,0
CC(F)(F)CC=N,3 ± 1
CC(F)(F)/C=C/N,4 ± 1
CC(F)(F)C1CN1,19 ± 1
[CH2-]/[NH+]=C\C(C)(F)F,40 ± 1

---

isomer,energy
CO[C@H]1C=NN=C(O)[C@]1(O)Br,0
CO[C@]1(O)C=NN=C[C@]1(O)Br,5 ± 1
COC1=CN=N[C@@H](O)[C@]1(O)Br,8 ± 1
CO[C@H](C=[N+]=[N-])[C@@](O)(Br)C=O,11 ± 1
CO[C@@]12CN1N=C(O)[C@]2(O)Br,13 ± 1
CO[C@]12C=NN[C@@H](O)[C@@]1(Br)O2,14 ± 1
COC1=CN=[NH+][C@@H]([O-])[C@]1(O)Br,27 ± 1

---

isomer,energy
C=C(C)C1(CC)CN(S)CO1,0
C=C(C)/C(=C\C)CN(S)CO,10 ± 1
C=CC(CN(S)CO)=C(C)C,11 ± 1

---

isomer,energy
C=C1NC(C)(C)P1N,0
CC1=P(=N)C(C)(C)N1,24 ± 1
C=C([NH-])P(=[NH2+])=C(C)C,48 ± 1

---

isomer,energy
BN/C=N/CCCl,0
[BH3-][NH+]=C=NCCCl,43 ± 1
[BH3-][NH2+]C1=NCC1Cl,47 ± 1

---

isomer,energy
C=C(O)C(F)C(N)=O,0
N[C@@H]1OCC(=O)[C@H]1F,16 ± 1
NC1OCC(O)=C1F,26 ± 1
N=C/C(F)=C(/O)CO,28 ± 1
NC1(O)COC=C1F,29 ± 1
N=COC/C(O)=C/F,30 ± 1
O[C@@H]1CO[C@H]2N[C@@]12F,40 ± 1
COC(N)C(F)=C=O,50 ± 1
N[C]/C(F)=C(/O)CO,50 ± 1

---

isomer,energy
O=C1OCC1c1cccs1,0
O=C=C(CO)c1cccs1,15 ± 1
O=C1OCC=C2C=CC1S2,42 ± 1

---

isomer,energy
CCC(=C=S)C1=CCSC1,0
C=CC(C=S)C(=C=S)CC,26 ± 1
C=CC1C=[S+]C([S-])=C1CC,29 ± 2
CCC#CSC/C=C/C=S,30 ± 1

---

isomer,energy
CC1=C(C(=O)N=O)CCC1O,0
C[C@@]12O[C@@H]1CC[C@H]2C(=O)N=O,10 ± 2
CC/C(C(=O)N=O)=C(/C)C=O,12 ± 2
C/C=C(/CCC=O)C(=O)N=O,12 ± 2

---

isomer,energy
C=C1SCC(C)C1=O,0
C=C1SCC1(C)C=O,21 ± 1
CC1=C(CC=O)SC1,23 ± 1
C#CSC/C(C)=C/O,48 ± 1
C=[S+]C(=C)/C(C)=C/[O-],68 ± 2